Calculated reaction energies (electronic energies, gas phase; relative to separate molecules; closed-shell steps only; from a machine-learned potential, ±0.03 eV)

reactant: C=CO.COS(C)(=O)=O
product: COS(C)(=O)(O)CC=O
reaction energy: +1.72 eV

reactant: C=CO.COS(C)(=O)=O
product: C=S(=O)(OC)OC(C)O
reaction energy: +1.05 eV

reactant: C=CO.COS(C)(=O)=O
product: C=S(=O)(OC)OCCO
reaction energy: +1.55 eV

---

reactant: C=C1CC1=S.FCC#CON1OO1
product: FCC1=C(ON2OO2)SC2=C(C1)C2
reaction energy: -2.44 eV

---

reactant: C[C@H]1C[C@@H]2O[C@@]1(Cl)O[C@@H]2O
product: C[C@H]1C[C@@H](C=O)O[C@]1(O)Cl
reaction energy: -0.12 eV

reactant: C[C@H]1C[C@@H]2O[C@@]1(Cl)O[C@@H]2O
product: C[C@H]1CCO[C@@]1(Cl)OC=O
reaction energy: -0.27 eV

---

reactant: C/C=C/NOC.CC/C=C(/C)F
product: C=C(F)[C@H](CC)[C@@H](CC)NOC
reaction energy: -0.85 eV